Isomers, calculated energies in kcal/mol (electronic energies, gas phase; best shapes found; machine-learned potential, ±0.6 kcal/mol)

C=C=C(C)OCNS  0.0
CC#CCOCNS  2.1
CC1[C-]2COCN[S+]21  26.3